Computed reactions and their energies (gas phase, no zero-point energy; relative to separate molecules; products in contact; machine-learned potential)

O=[O+][O-].S=C=NCc1ccc(Cl)cc1
* S=C=NCC1=C[C@@H]2OOO[C@]2(Cl)C=C1, ΔE = -1.08 ± 0.04 eV
* [O-]OO.[S+]#C/N=C\c1ccc(Cl)cc1, ΔE = -0.09 ± 0.10 eV